Calculated reaction path (gas phase, electronic energies; machine-learned potential, ±2 kJ/mol)

C=C[O-].N#CCCl → C=CO.N#C[CH-]Cl (hydrogen transfer between molecules)

Start (Å)
C 0.925 -1.474 0.561
C 1.655 -2.444 -0.236
N 2.240 -3.204 -0.885
Cl 0.174 -2.293 1.968
H 0.120 -0.949 -0.044
H 1.616 -0.737 0.956
C -1.319 2.421 -0.596
C -0.734 1.225 -0.294
O -0.906 0.077 -0.841
H -1.054 3.303 -0.027
H -2.046 2.503 -1.392
H -0.005 1.273 0.547

Saddle point (Å), 14 kJ/mol above the start
C 0.935 -1.458 0.555
C 1.591 -2.426 -0.278
N 2.095 -3.172 -1.014
Cl 0.094 -2.306 1.918
H -0.015 -0.684 -0.163
H 1.679 -0.818 1.020
C -1.289 2.354 -0.578
C -0.639 1.233 -0.200
O -0.778 0.036 -0.713
H -1.082 3.285 -0.071
H -2.015 2.339 -1.379
H 0.086 1.315 0.619

Product (Å), 11 kJ/mol from the start
C 0.995 -1.487 0.595
C 1.642 -2.450 -0.233
N 2.134 -3.193 -0.988
Cl 0.139 -2.332 1.962
H -0.131 -0.596 -0.261
H 1.736 -0.847 1.068
C -1.313 2.359 -0.594
C -0.653 1.256 -0.207
O -0.806 0.050 -0.737
H -1.118 3.296 -0.096
H -2.036 2.329 -1.396
H 0.073 1.316 0.604

Changing bonds at start, saddle and product (Å; atoms numbered as listed): C1-H5 1.13, 1.42, 1.67; H5-O9 1.66, 1.18, 1.05